Loss of hydrogen fluoride, calculated reaction energy (gas phase, no zero-point energy; products apart; closed-shell steps only; from a machine-learned potential)

(reaction energy; eV)
CN/C(CN)=C(/OC)SF → C/N=C(\CN)C(=S)OC.F: -0.50 ± 0.03
NCCC(O)F → F.NCCC=O: 0.51 ± 0.02
C/C=C(/S)C(F)(S)OC → C/C=C(/S)C(=S)OC.F: -0.03 ± 0.03
C/C=C(/Cl)C(O)(F)CC → C/C=C(/Cl)C(=O)CC.F: 0.26 ± 0.03
C/C(=C/CS)C(O)(F)F → C/C(=C/CS)C(=O)F.F: 0.11 ± 0.03
CC(F)(S)P(F)N=N → CC(=S)P(F)N=N.F: 0.36 ± 0.03
CC1(F)CN[SiH2]COC1 → C=C1CN[SiH2]COC1.F: 0.83 ± 0.03
CC(F)C(=O)C(C)(C)Cl → C=CC(=O)C(C)(C)Cl.F: 0.49 ± 0.03
FCC1(F)CCC1 → F.FCC1=CCC1: 0.90 ± 0.02
FC([SiH3])P → F.[SiH2]=CP: 0.94 ± 0.01
C=CC(C)CCC(F)F → C=CC(C)C/C=C/F.F: 0.99 ± 0.03
NC1(N)CC1F → F.NC1(N)C=C1: 1.42 ± 0.02
CCC(CF)N(C)C → CCC1CCN1C.F: 0.40 ± 0.02